Calculated reactions, lowest barriers found (gas phase, no zero-point energy; reactants and products apart; closed-shell steps only; from a machine-learned potential)

reactant: COC(C)(C)C[SiH2]C
product: C=C(C)C.CO[SiH2]C
barrier: 1.46 ± 0.02 eV
reaction energy: -0.32 ± 0.02 eV

reactant: COC(C)(C)C[SiH2]C
product: CO.C[SiH2]C=C(C)C
barrier: 2.67 ± 0.02 eV
reaction energy: 0.70 ± 0.02 eV

reactant: COC(C)(C)C[SiH2]C
product: C=C(C)C[SiH2]C.CO
barrier: 2.79 ± 0.02 eV
reaction energy: 0.72 ± 0.02 eV

reactant: COC(C)(C)C[SiH2]C
product: C[SiH2]COC(C)(C)C
barrier: 3.88 ± 0.02 eV
reaction energy: 0.04 ± 0.02 eV

reactant: CN(C)C.O/C=C/CCO
product: CN(C)CC(CO)CCO
barrier: 4.26 ± 0.03 eV
reaction energy: -0.81 ± 0.03 eV

reactant: C/C=C\CNS.COC(C)(O)F
product: CO[C@@](C)(F)O[C@H](C)CCNS
barrier: 2.28 ± 0.04 eV
reaction energy: -0.63 ± 0.04 eV

reactant: C/C=C\CNS.COC(C)(O)F
product: CC[C@@H](CNS)C[C@](O)(F)OC
barrier: 3.98 ± 0.04 eV
reaction energy: -0.87 ± 0.04 eV

reactant: C/C=C\CNS.COC(C)(O)F
product: CO[C@@H](C)[C@@H](CNS)[C@](C)(O)F
barrier: 4.06 ± 0.09 eV
reaction energy: -0.61 ± 0.04 eV

reactant: C=C/C=C\O.CN(C)C
product: CN(C)CC/C=C\CO
barrier: 2.40 ± 0.09 eV
reaction energy: -0.65 ± 0.03 eV

reactant: CP(C)/C=C/O.O
product: CP(C)CC(O)O
barrier: 2.21 ± 0.02 eV
reaction energy: -0.76 ± 0.02 eV

reactant: CP(C)/C=C/O.O
product: CP(C)C(O)CO
barrier: 2.86 ± 0.02 eV
reaction energy: -0.26 ± 0.02 eV

reactant: COC1NOC(=O)S1
product: CO/C=[NH+]/[O-].O=C=S
barrier: 1.02 ± 0.02 eV
reaction energy: 0.82 ± 0.03 eV

reactant: COC1NOC(=O)S1
product: COC(=N)S.O=C=O
barrier: 2.12 ± 0.03 eV
reaction energy: -2.14 ± 0.02 eV

reactant: COC1NOC(=O)S1
product: CO/C=[NH+]/[S-].O=C=O
barrier: 2.60 ± 0.09 eV
reaction energy: -0.94 ± 0.03 eV

reactant: COC1NOC(=O)S1
product: COC(=S)NOC=O
barrier: 3.10 ± 0.02 eV
reaction energy: 0.06 ± 0.02 eV